Isomers by computed energy, kcal/mol (electronic energies, gas phase; best shapes found)

CC/C(C)=C/C=O < CC[C@@H]1C[C@H]1C=O < C=C(/C=C\O)CC < CC1(/C=C\O)CC1
0.0, 7.6 ± 0.3, 8.6 ± 0.3, 16.8 ± 0.3

CC[C@@H](C(=O)F)[C@H](F)NC < CC[C@@H]1[C@H](F)N(C)[C@@]1(O)F < CC/C(=C(/O)F)C(F)NC
0.0, 17.0 ± 0.7, 26.7 ± 0.7

O=C=C(F)CN=S=O < O=C=C(F)C[N+](=O)[S-] < O=C=C(F)CN1OS1
0.0, 36.8 ± 0.6, 63.9 ± 0.6

CC#CC[N+](=O)[O-] < CC#CCON=O < C=C=C(C)ON=O < CC#C/C=[N+](\[O-])O
0.0, 1.4 ± 0.5, 2.1 ± 0.5, 7.8 ± 0.5

C=C(C)C(C)(F)CC < CC/C(C)=C(/C)CF < CC(CF)C1(C)CC1 < CC[C@]1(C)[C@H](C)[C@@H]1F
0.0, 6.7 ± 0.6, 12.5 ± 0.6, 14.1 ± 0.6

CN(O[SiH2]O)C(=O)C1(C)CC1 < C=C(CC)C(=O)N(OC)[SiH2]O < CON([SiH2]O)C(=O)C1(C)CC1
0.0, 6.2 ± 0.8, 11.9 ± 0.8

C=C1CCOC1(C)CC < CC/C(C)=C(\C)CC=O < C[C@@H]1[C@]2(C)CCO[C@]12C < C=CC(=C)C(C)(O)CC ≈ C=C(CC)C(=C)CCO < C=CCCO/C(C)=C/C
0.0, 1.0 ± 0.4, 8.5 ± 0.4, 10.4 ± 0.4, 10.4 ± 0.4, 17.4 ± 0.4

C[C@@H]1C(Cl)=CC(C)(C)[C@H]1Br < CC1(C)C=C(Cl)C(CBr)C1 < CC(C)=C=C(Cl)C(C)CBr < CCC(Br)C(Cl)=C=C(C)C
0.0, 1.9 ± 0.7, 29.1 ± 0.7, 30.3 ± 0.7

C/N=C1\CCN1 < CNC1=NCC1 < C/N=C\[C]NC < CNC1=CN1C < C[N-]C1=C[NH+]1C
0.0, 0.2 ± 0.5, 38.5 ± 0.5, 58.8 ± 0.5, 61.6 ± 0.5

N=CN(CO)CBr < OC/N=C/NCBr < OCN1CNC1Br
0.0, 3.5 ± 0.5, 20.2 ± 0.5